Computed reactions, easiest found (gas phase, electronic energies; products apart; closed-shell steps only; machine-learned potential)

CC#C/C=C(/C1CC1)[N+](=O)[O-]
* CC1=C=CC(C2CC2)=[N+]([O-])O1, activation energy 35.2 ± 0.8 kcal/mol, ΔE 23.6 ± 0.8 kcal/mol  (ring closure (ring of 6))
* CC#C/C=C(\ON=O)C1CC1, activation energy 53.9 ± 0.8 kcal/mol, ΔE -2.1 ± 0.8 kcal/mol  ([1,2] shift of a group)
C=C/C=C(\OC(F)(F)F)C1CC1
* FC(F)(F)OC1(C2CC2)C=CC1, activation energy 54.4 ± 0.9 kcal/mol, ΔE 10.7 ± 0.8 kcal/mol  (ring closure (ring of 4))
* C=C/C=C(\CC=C)OC(F)(F)F, activation energy 58.5 ± 2.2 kcal/mol, ΔE -3.8 ± 0.8 kcal/mol
* O=C(/C=C\CC(F)(F)F)C1CC1, activation energy 69.7 ± 2.2 kcal/mol, ΔE -16.3 ± 0.8 kcal/mol  ([1,5] shift of a group)
Nc1ccc(/C(=C\CCO)C2CC2)cc1
* C/C=C(\c1ccc(N)cc1)C1CC1.C=O, activation energy 90.7 ± 1.1 kcal/mol, ΔE 18.4 ± 1.1 kcal/mol  (loss of formaldehyde)
CP(C)/C=C\C1CC1
* C/C=C/C=C\P(C)C, activation energy 60.6 ± 2.1 kcal/mol, ΔE -10.7 ± 0.6 kcal/mol
* CCC=C=CP(C)C, activation energy 63.0 ± 2.1 kcal/mol, ΔE 2.6 ± 0.6 kcal/mol
* C.C/P=C/C=C1CC1, activation energy 78.5 ± 0.6 kcal/mol, ΔE 31.6 ± 0.6 kcal/mol  (loss of methane)